Calculated relative energies of isomers, kJ/mol (electronic energies, gas phase; best shapes found; machine-learned potential)

C=CN1C=CC=CC1 < C=CC1C=CN=CC1 < C=CC1C=CC=NC1 < C[CH-][n+]1ccccc1 < C=C/C=C\C=N\C=C
0, 7 ± 2, 8 ± 2, 28 ± 2, 54 ± 2

---

C=C=C(CBr)OC < COCC#CCBr < C=C=C(Br)COC
0, 22 ± 2, 23 ± 2

---

C=N[C@@]12[C@H]3[C@@H](C[C@H]1C)C[C@H]32 < C=NC(=C(C)C)C1C=CC1 < C=N[C@@]1(C(=C)C)[C@@H]2CC[C@@H]21
0, 40 ± 3, 70 ± 3

---

C[C@@H]1CC(=S)[C@@H](CO)[C@]1(C)Br < CCCC(=S)/C(CO)=C(\C)Br < CCCC(=S)[C@@]1([C@@H](C)Br)CO1
0, 85 ± 3, 123 ± 3

---

C=C/C=N/CC(=S)C(C)N=O < C=CC/N=C/C(=S)C(C)N=O < C#CCNCC(=S)C(C)N=O < C=C1CN1CC(=S)C(C)N=O < CC1=[N+](/C=C(/[S-])C(C)N=O)C1
0, 7 ± 3, 97 ± 3, 113 ± 3, 170 ± 3

---

CC(CNC=S)C(C)(C)C < CC(C)(C)C(C)(C=N)CS < CC(C)(C)[C@@]1(C)CN[C@@H]1S < CC(C)(C)C1(C)CN1CS < CC(C)(C)[C@@]1(C)C[NH2+][C@@H]1[S-]
0, 53 ± 3, 86 ± 3, 123 ± 3, 150 ± 3

---

C=C=C1CCC(=O)C1C < C=C1C(=O)C(C)=C1CC < C=C=C(CC)C(C)=C=O < C=C1/C(=C(\C)C=O)C1C < CC#COCC#CCC
0, 8 ± 2, 80 ± 2, 120 ± 2, 261 ± 2

---

COC/[N+](C)=C\C(N)=O < COC/[N+](C)=C\C(=N)O < COC[N+](C)=C=C(N)O < COC[NH+](C)C1NC1=O
0, 55 ± 3, 117 ± 3, 162 ± 3

---

C=CN/C(=C\C)SCC < C=CC1(SCC)CCN1 < C=[C-]C1(SCC)CC[NH2+]1
0, 47 ± 3, 301 ± 3

---

C=CCC(=N)CN < C=CCC(N)C=N < C=CCC1(N)CN1
0, 17 ± 2, 59 ± 2